Computed reactions and their energies (electronic energies, gas phase; products apart, ions in contact; closed-shell steps only; machine-learned potential)

**C[C@H]1[C@@H]2CCN=C[Si@]12O**

| product | reaction energy (eV) | kind |
|---|---|---|
| CC1CCCN=C[Si]1=O | -0.13 ± 0.03 |  |
| C=[N+]1CC[C@H]2[C@H](C)[Si@]21[O-] | 0.33 ± 0.03 |  |

* * *

**O=C1S[C@H](Br)[C@H]1Br**

| product | reaction energy (eV) | kind |
|---|---|---|
| O=C(Br)C(Br)C=S | 0.39 ± 0.02 |  |
| O=C(Br)[C@H]1S[C@@H]1Br | 0.25 ± 0.02 |  |
| O=C1SC1C(Br)Br | 0.64 ± 0.02 |  |
| Br/C=C/Br.O=C=S | 0.03 ± 0.02 | retro-[2+2] cycloaddition |
| Br.O=C1SC=C1Br | 1.16 ± 0.02 | loss of hydrogen bromide |
| O=C=CBr.S=CBr | 1.92 ± 0.02 | retro-[2+2] cycloaddition |
| O=C=C(Br)C(S)Br | 0.95 ± 0.02 |  |
| O=CC(Br)C(=S)Br | 0.67 ± 0.02 |  |

* * *

**C[C@]12COC[C@H]1O2**

| product | reaction energy (eV) | kind |
|---|---|---|
| CC1COCC1=O | -0.94 ± 0.01 |  |
| C=C1COCC1O | -0.22 ± 0.01 |  |
| C/C=C/OCC=O | -0.03 ± 0.01 |  |
| CC1=COCC1O | -0.57 ± 0.01 |  |
| CC1(O)C=COC1 | -0.62 ± 0.01 |  |
| C[C@]12CO[C@H]1[C@H]2O | 0.97 ± 0.01 |  |

* * *

**OC[C@H]1SC[C@H]2C[C@H]21**

| product | reaction energy (eV) | kind |
|---|---|---|
| OCC[C@@H]1C[C@@H]1C=S | 0.73 ± 0.02 |  |

* * *

**COCO[N+](=O)C[Si](C)(C)Cl**

| product | reaction energy (eV) | kind |
|---|---|---|
| C=[N+](OCOC)O[Si](C)(C)Cl | -0.85 ± 0.03 | [1,3] shift of a group |
| COC=O.C[Si](C)(Cl)CN=[OH+] | -0.54 ± 0.03 |  |
| C/[O+]=C/O.C[Si](C)(Cl)CN=O | -1.04 ± 0.03 |  |
| COCOC[Si](C)(C)Cl.N#[O+] | 0.35 ± 0.03 |  |
| COCO/[N+](O)=C/[Si](C)(C)Cl | -0.02 ± 0.03 | [1,3] hydrogen shift |

* * *

**CC1=C=NCC([SiH3])C1**

| product | reaction energy (eV) | kind |
|---|---|---|
| C=C(C)C#N.C=C[SiH3] | -0.71 ± 0.02 | retro-[4+2] cycloaddition |

* * *

**C[C@H]1C=C(F)[Si@@H]1C**

| product | reaction energy (eV) | kind |
|---|---|---|
| C/C=C/C(F)=[SiH]/C | 1.04 ± 0.02 | ring opening |
| C[C@H]1C=C1[Si@@H](C)F | -0.98 ± 0.02 |  |

* * *

**Cl[C@]12CC[C@H]1N=N2**

| product | reaction energy (eV) | kind |
|---|---|---|
| ClC1=CCC1.N#N | -2.41 ± 0.02 | retro-[2+2] cycloaddition |
| ClC1=NN=CCC1 | -1.42 ± 0.02 | ring opening |
| C=C.ClC1=CN=N1 | 2.55 ± 0.02 | retro-[2+2] cycloaddition |